Isomers by computed energy, kJ/mol (gas phase, no zero-point energy; best shapes found; ±3 kJ/mol)

CC1OB(NCCl)C1=N  0
C/C(O)=C(\N)B1NC1Cl  186
C[C@@H](O)C(=N)B1N[C@H]1Cl  199
CC(O)C(=N)BC(=N)Cl  241